Isomers by computed energy, kcal/mol (electronic energies, gas phase; best shapes found; ±0.7 kcal/mol)

C=NC(C)(C=S)CO < C=NOC/C(C)=C\S < CN1OCC1(C)C=S
0.0, 27.4, 42.8

C=C(F)C[C@H](Cl)[C@@H](C)C=O < C=C(F)CC(Cl)CCC=O < C=C(F)C[C@H](Cl)[C@H]1C[C@@H]1O < F[C@@H]1CO[C@H]2C[C@@H]2[C@@H](Cl)C1
0.0, 0.5, 16.8, 21.8